[1,3] shift of a group, calculated (gas phase, electronic energies; closed-shell steps only)

(barrier, reaction energy; kJ/mol)
CC1(N=O)NP1>>CC1=NOPN1  90 ± 9  -207 ± 2
C=NC1=C=NCC1O>>C=N[C@]1(C#N)C[C@H]1O  94 ± 9  -219 ± 9
NC(=S)N(C=O)C(=O)F>>NC(=S)/N=C/OC(=O)F  137 ± 3  49 ± 3
O=C=C[C@]1(F)C[C@@H]1Cl>>O=C1C=C(F)C(Cl)C1  177 ± 2  -147 ± 2
NC(=S)N(C=O)C(=O)F>>NC(=S)O/C(F)=N/C=O  237 ± 3  101 ± 3
CC(C)C(=O)C#CF>>CC(C)C#CC(=O)F  241 ± 2  -129 ± 2
OC1CSC=C1F>>OC1SCC=C1F  275 ± 2  -7 ± 2
C=C(OC)[SiH](CCC)SC>>CCC[SiH](SC)C(=O)CC  301 ± 9  -67 ± 3